Calculated reactions, lowest barriers found (gas phase, no zero-point energy; reactants and products apart; closed-shell steps only; machine-learned potential, ±2 kJ/mol)

Reactant: CC1(N)C=CC1=C=O
Product: C/C(N)=C\C=C=C=O
Reaction energy: -35 kJ/mol
Barrier: 66 kJ/mol

Reactant: CC1(N)C=CC1=C=O
Product: CC1=CC=C1C(N)=O
Reaction energy: 29 kJ/mol
Barrier: 226 kJ/mol

Reactant: CC1(N)C=CC1=C=O
Product: CC(=O)C1=CC=C1N
Reaction energy: 49 kJ/mol
Barrier: 325 kJ/mol


Reactant: O=C(S)CC(O)CO
Product: OCC(O)CC(O)=S
Reaction energy: 14 kJ/mol
Barrier: 138 kJ/mol

Reactant: O=C(S)CC(O)CO
Product: C=C(O)S.O=CCO
Reaction energy: 144 kJ/mol
Barrier: 182 kJ/mol

Reactant: O=C(S)CC(O)CO
Product: O[C@H]1CO[C@@](O)(S)C1
Reaction energy: 27 kJ/mol
Barrier: 189 kJ/mol

Reactant: O=C(S)CC(O)CO
Product: O=C1CC(CO)O1.S
Reaction energy: 63 kJ/mol
Barrier: 241 kJ/mol

Reactant: O=C(S)CC(O)CO
Product: OC[C@H]1C[C@](O)(S)O1
Reaction energy: 83 kJ/mol
Barrier: 250 kJ/mol

Reactant: O=C(S)CC(O)CO
Product: O=C=CC(O)CO.S
Reaction energy: 132 kJ/mol
Barrier: 297 kJ/mol

Reactant: O=C(S)CC(O)CO
Product: OCC(O)/C=C(/O)S
Reaction energy: 84 kJ/mol
Barrier: 302 kJ/mol

Reactant: O=C(S)CC(O)CO
Product: CC(O)CO.O=C=S
Reaction energy: -25 kJ/mol
Barrier: 308 kJ/mol


Reactant: C=C(C)/C=C/Cl.O=C=C1BC1
Product: CC1=CC(Cl)CC(=C=O)BC1
Reaction energy: -276 kJ/mol
Barrier: 72 kJ/mol

Reactant: C=C(C)/C=C/Cl.O=C=C1BC1
Product: C=C(C)C(CCl)B1CC1=C=O
Reaction energy: -125 kJ/mol
Barrier: 73 kJ/mol


Reactant: CCC(C)(O)N(N)CN
Product: C=C(O)CC.NCNN
Reaction energy: 90 kJ/mol
Barrier: 300 kJ/mol

Reactant: CCC(C)(O)N(N)CN
Product: CC.CC(=O)N(N)CN
Reaction energy: -21 kJ/mol
Barrier: 315 kJ/mol